Easiest computed reactions found for CN(C)C1C=CCC1, by partner (gas phase, no zero-point energy; relative to separate molecules; closed-shell steps only; ±0.7 kcal/mol)

barrier and reaction energy in kcal/mol
ozone → CN(C)[C@@H]1CC[C@H]2OOO[C@@H]12   2.1   -60.4
vinyl alcohol → CN(C)[C@@H]1CC[C@H](CC=O)C1   26.4   -31.3
acetic acid → CC(=O)O[C@@H]1CC[C@H](N(C)C)C1   31.9   -16.3
phosphine → CN(C)[C@@H]1CCC[C@@H]1P   45.2   -23.4
silane → CN(C)[C@@H]1CC[C@@H]([SiH3])C1   52.6   -28.0
hydroxylamine → CN(C)[C@@H]1CC[C@@H](ON)C1   55.2   -17.6